Lowest calculated barriers found (gas phase, electronic energies; relative to separate molecules; closed-shell steps only; from a machine-learned potential, ±0.03 eV)

C[C@H]1[C@@H]2C[C@]12O.ON=C=CBr
→ C[C@H]1[C@@H]2C[C@]12O/C(CBr)=N\O: Ea = 1.92 eV   reaction energy -1.77 eV